Isomers by computed energy, kJ/mol (gas phase, electronic energies; best shapes found; machine-learned potential, ±2 kJ/mol)

OP1COC=C1S  0
OP1CO[C@H]2S[C@H]21  3
CO/C=C(/S)P=O  62
OP1=COCC=1S  182

---

CC[C@H]1CNC[C@H]1C  0
C=C(C)C(N)CCC  29
C=C(C)C(CC)CN  34

---

O=C1CCCC1=C=C(F)Cl  0
OC1=CCCC1=C=C(F)Cl  20
O=C1C[C@H]2C[C@@]12/C=C(\F)Cl  34
C=CCC(=C=C(F)Cl)C=O  90

---

Cn1[nH]cc(O)c1=O  0
CN1NCC(=O)C1=O  29
C=NN(C)C(=O)C=O  80
CN1C(=O)C2(O)CN12  173
CN1N2CC(=O)C12O  203

---

C/C=C/C=C/C(O)F  0
C/C=C\C=C/C(O)F  14
C[C@@H]1[C@@H]2C[C@H]1O[C@H]2F  38
C[C@H]1C=C[C@@H]1[C@@H](O)F  43
C[C@H]1C[C@@H]2O[C@@H](F)[C@H]12  72

---

C=C1CCC(Br)CC1=C  0
BrC1CCC2=C(CC2)C1  38
C=C(C)C(=C)C/C=C/Br  94